Isomers, calculated energies in kcal/mol (electronic energies, gas phase; best shapes found; machine-learned potential, ±0.6 kcal/mol)

isomer,energy
CSSC1=NSCC1O,0.0
CSSC1=CCSN1O,43.8
CSS/C(=C/CS)N=O,54.3

isomer,energy
CC(C)(Br)COC(=O)O,0.0
CC(CBr)COC(=O)O,2.4
CC1(Br)COC(O)(O)C1,11.5

isomer,energy
COC(=O)C[NH3+],0.0
C/[O+]=C(\O)CN,9.5
COC(O)C=[NH2+],24.5

isomer,energy
CSC(C)(N=O)C(C)C,0.0
CSCCC(C)(C)N=O,0.9
CSC(C)C(C)(C)N=O,1.0